Easiest reactions found, calculated (gas phase, no zero-point energy; products apart; closed-shell steps only)

product, reaction energy, barrier (kcal/mol)

Reactions of C[Si](C)(C)C1=NNCC1
C[Si](C)(C)N1[C]CCN1	24.4 ± 0.6	36.0 ± 0.6
C[Si](C)(C)[C-]1CCN=[NH+]1	20.7 ± 0.6	64.4 ± 0.7
C=[NH+][N-]C(=C)[Si](C)(C)C	39.0 ± 0.6	67.3 ± 0.7
[C-]#[N+]NCC[Si](C)(C)C	32.4 ± 0.6	69.5 ± 0.7
C[Si](C)(C)C1CCN=N1	3.6 ± 0.6	111.0 ± 2.1

Reactions of CP(C)C1=NNCC1
CP(C)C1=CC[NH2+][N-]1	39.0 ± 0.6	59.8 ± 0.6
C/C=C(\N=N)P(C)C	21.5 ± 0.6	95.5 ± 0.6
CP(C)C1=NN=CC1.[H][H]	30.9 ± 0.6	104.7 ± 0.6

Reactions of COC1=NNCC1
COC1=CC[NH2+][N-]1	41.1 ± 0.5	59.8 ± 0.5
CN1NCCC1=O	-15.2 ± 0.5	63.0 ± 0.5
C=[NH+][N-]C(=C)OC	36.6 ± 0.5	63.8 ± 0.5
COC1=[NH+][N-]CC1	36.8 ± 0.5	71.2 ± 0.5
COC1=CCN=N1.[H][H]	37.9 ± 0.5	74.5 ± 0.5
C/C=C(\N=N)OC	23.6 ± 0.5	98.3 ± 0.6
CO[C@]12C[C@H]1NN2	50.7 ± 0.5	98.8 ± 0.5
COC1CCN=N1	7.9 ± 0.5	111.5 ± 2.1